Calculated relative energies of isomers, kcal/mol (electronic energies, gas phase; best shapes found)

CC/C=C\C(=O)Br  0.0
C[C@H]1C[C@@H]1C(=O)Br  2.7 ± 0.5
C[C@H]1C[C@H]1C(=O)Br  3.8 ± 0.5
C[C@H]1C=CO[C@H]1Br  8.3 ± 0.5
CC1C=C(Br)OC1  12.0 ± 0.5
CC1[CH-][O+]=C(Br)C1  57.2 ± 2.1
CC1=C[C-](Br)[OH+]C1  79.6 ± 0.5